Easiest reactions found, calculated (electronic energies, gas phase; reactants and products apart; closed-shell steps only)

C=C=C(C=C)N=C
1. C=CC1=NCC1=C; activation energy 29.3 ± 0.5 kcal/mol, energy change -11.6 ± 0.5 kcal/mol  (ring closure (ring of 4))
2. C=NC1=CCC1=C; activation energy 34.7 ± 0.5 kcal/mol, energy change -5.7 ± 0.5 kcal/mol  (ring closure (ring of 4))
3. C#N.C=CC#CC; activation energy 44.9 ± 0.5 kcal/mol, energy change 0.2 ± 0.5 kcal/mol  (loss of hydrogen cyanide)
4. C#N.C=C=C=CC; activation energy 56.9 ± 0.5 kcal/mol, energy change 10.8 ± 0.5 kcal/mol  (loss of hydrogen cyanide)
5. C#C.C=NC#CC; activation energy 73.8 ± 0.5 kcal/mol, energy change 42.8 ± 0.5 kcal/mol  (loss of acetylene)

C=C(C)N.C=CC(=C)OC
1. COC1=CCCC(C)(N)C1; activation energy 25.8 ± 0.7 kcal/mol, energy change -39.8 ± 0.7 kcal/mol  ([4+2] cycloaddition)
2. COC1=CCC(C)(N)CC1; activation energy 30.4 ± 0.7 kcal/mol, energy change -35.4 ± 0.7 kcal/mol  ([4+2] cycloaddition)
3. C=C(CCCC(C)=N)OC; activation energy 33.6 ± 0.7 kcal/mol, energy change -24.9 ± 0.7 kcal/mol  (addition)
4. C=C(OC)C(C)CC(C)=N; activation energy 36.4 ± 0.7 kcal/mol, energy change -24.9 ± 0.7 kcal/mol  (addition)
5. C=CC(C)(CC(C)=N)OC; activation energy 39.5 ± 0.7 kcal/mol, energy change -19.6 ± 0.7 kcal/mol  (addition)

C/C=C\S.c1ccoc1
1. C[C@@H]1[C@H](S)[C@H]2C=C[C@@H]1O2; activation energy 26.7 ± 0.6 kcal/mol, energy change -10.6 ± 0.6 kcal/mol  ([4+2] cycloaddition)
2. C[C@@H](C=S)[C@@H]1C=COC1; activation energy 29.1 ± 0.6 kcal/mol, energy change -5.7 ± 0.6 kcal/mol  (addition)
3. C[C@@H](C=S)[C@H]1CC=CO1; activation energy 32.1 ± 0.6 kcal/mol, energy change -8.5 ± 0.6 kcal/mol  (addition)
4. C=C[C@@H](S)[C@@H]1C=COC1; activation energy 47.1 ± 0.6 kcal/mol, energy change -3.2 ± 0.6 kcal/mol  (addition)
5. C/C=C\SC1CC=CO1; activation energy 48.7 ± 0.6 kcal/mol, energy change -6.1 ± 0.6 kcal/mol  (addition)

C=C(C)CO
1. CC1(C)CO1; activation energy 67.2 ± 0.2 kcal/mol, energy change 6.8 ± 0.2 kcal/mol
2. CC(C)=CO; activation energy 74.7 ± 0.2 kcal/mol, energy change -4.4 ± 0.2 kcal/mol  ([1,3] hydrogen shift)
3. CC1(O)CC1; activation energy 80.2 ± 2.0 kcal/mol, energy change 5.4 ± 0.2 kcal/mol
4. C=C(C)C=O.[H][H]; activation energy 94.2 ± 0.2 kcal/mol, energy change 20.6 ± 0.2 kcal/mol  (loss of hydrogen)
5. C.C=CC=O; activation energy 109.6 ± 0.2 kcal/mol, energy change 8.9 ± 0.2 kcal/mol  (loss of methane)
6. CC1=COC1.[H][H]; activation energy 122.6 ± 0.2 kcal/mol, energy change 49.9 ± 0.2 kcal/mol  (loss of hydrogen)

C=C(C)CF.CBC
1. CB(C)CC(C)CF; activation energy 1.2 ± 0.6 kcal/mol, energy change -33.2 ± 0.6 kcal/mol  (addition)
2. CB(C)C(C)(C)CF; activation energy 4.3 ± 0.6 kcal/mol, energy change -31.7 ± 0.6 kcal/mol  (addition)
3. CBCC(C)(C)CF; activation energy 20.7 ± 0.6 kcal/mol, energy change -23.8 ± 0.6 kcal/mol
4. CBC(C)(CC)CF; activation energy 23.8 ± 0.6 kcal/mol, energy change -19.2 ± 0.6 kcal/mol
5. CB(C)/C=C(/C)CF.[H][H]; activation energy 25.6 ± 0.6 kcal/mol, energy change 1.1 ± 0.6 kcal/mol
6. C=C(CF)CB(C)C.[H][H]; activation energy 29.4 ± 0.6 kcal/mol, energy change 3.6 ± 0.6 kcal/mol
7. C.C=C(CF)CBC; activation energy 36.9 ± 0.6 kcal/mol, energy change -2.0 ± 0.6 kcal/mol
8. C=C(C)C.CB(C)F; activation energy 37.4 ± 0.6 kcal/mol, energy change -58.1 ± 0.6 kcal/mol

C=CC.N
1. CC(C)N; activation energy 56.2 ± 0.3 kcal/mol, energy change -17.0 ± 0.3 kcal/mol  (addition)
2. CCCN; activation energy 61.0 ± 0.3 kcal/mol, energy change -14.0 ± 0.3 kcal/mol  (addition)
3. C=C(C)N.[H][H]; activation energy 88.0 ± 0.3 kcal/mol, energy change 13.7 ± 0.3 kcal/mol
4. C/C=C/N.[H][H]; activation energy 90.6 ± 0.3 kcal/mol, energy change 17.1 ± 0.3 kcal/mol
5. C/C=C\N.[H][H]; activation energy 91.1 ± 0.3 kcal/mol, energy change 16.8 ± 0.3 kcal/mol

C#N.C/C=C/C(N)=O
1. CC1C=C(N)OC=N1; activation energy 33.0 ± 0.6 kcal/mol, energy change -0.8 ± 0.6 kcal/mol  ([4+2] cycloaddition)
2. CC(C#N)/C=C(/N)O; activation energy 33.3 ± 0.6 kcal/mol, energy change -4.7 ± 0.6 kcal/mol  (addition)
3. C=CC(C=N)C(N)=O; activation energy 35.7 ± 0.6 kcal/mol, energy change -4.4 ± 0.6 kcal/mol  (addition)
4. C=CC(N=C)C(N)=O; activation energy 45.9 ± 0.6 kcal/mol, energy change 0.7 ± 0.6 kcal/mol  (addition)
5. CC=C=C(N)OC=N; activation energy 56.2 ± 0.6 kcal/mol, energy change 35.1 ± 0.6 kcal/mol  (addition)
6. CC/C=C(/N)OC#N; activation energy 68.0 ± 0.6 kcal/mol, energy change 18.8 ± 0.6 kcal/mol  (addition)

CC(=O)/C=C\C=C/[SiH3]
1. CC1=CCC=C[SiH2]O1; activation energy 34.6 ± 0.6 kcal/mol, energy change -35.1 ± 0.6 kcal/mol
2. CC(=O)C1C=CC[SiH2]1; activation energy 62.4 ± 0.6 kcal/mol, energy change -23.2 ± 0.6 kcal/mol